Calculated barriers (gas phase, electronic energies; relative to separate molecules; closed-shell steps only; from a machine-learned potential)

CSC(=S)C(/C(C)=C1/C[NH:2]1)=[O:1]>>CSC(=S)/C(=C(\C)C1=[N:2]C1)[OH:1]
broken N2-H3; formed O1-H3
Ea = 20.1 ± 0.8 kcal/mol

CSC(=S)C(/C(C)=C1/[CH2:2][NH:3]1)=[O:1]>>CSC(=S)C1=C(C)C(=[CH2:2])[NH:3][O:1]1
broken C2-N3; formed O1-N3
Ea = 38.9 ± 2.1 kcal/mol


C=C(C)[NH:1]C(C)=[CH2:2]>>C=C(C)[N:1]=C(C)[CH3:2]
broken N1-H3; formed C2-H3
Ea = 61.3 ± 0.5 kcal/mol

C=[C:3]([NH:2]C(C)=[CH2:1])[CH3:4]>>C=[C:3]=[CH2:4].CC([CH3:1])=[NH:2]
broken N2-C3, C4-H5; formed C1-H5
Ea = 71.0 ± 0.5 kcal/mol


C/[C:3](C=N)=[CH:4]\F.F/[C:2](CS)=N/[CH3:1]>>C[C@:3](C=N)([C@@:2](F)(CS)N=[CH2:1])[CH2:4]F
broken C1-H5; formed C2-C3, H5-C4
Ea = 42.7 ± 0.9 kcal/mol

C/[C:3](C=N)=[CH:4]\F.F/[C:2](CS)=N/[CH3:1]>>C[C@:3](C=N)([C@:2](F)(CS)N=[CH2:1])[CH2:4]F
broken C1-H5; formed C2-C3, H5-C4
Ea = 43.7 ± 0.8 kcal/mol


C[C@]12CC[CH2:1][C@H:2]1[B:3]2N>>CC1([BH:3]N)CC[CH:1]=[CH:2]1
broken C1-H4, C2-B3; formed B3-H4
Ea = 33.8 ± 0.6 kcal/mol

C[C@@:1]12[C@@H](CC[CH2:2]1)[B:3]2N>>C[C:1]1=[CH:2]CCC1[BH:3]N
broken C1-B3, C2-H4; formed B3-H4
Ea = 34.9 ± 0.6 kcal/mol

C[C@:1]12CCC[C@H]1[B:2]2[NH2:3]>>C[C@@H:1]1CCC[C@H]1[B:2]=[NH:3]
broken C1-B2, N3-H4; formed C1-H4
Ea = 57.6 ± 0.6 kcal/mol

C[C@]12CCC[C@H:1]1[B:2]2[NH2:3]>>CC1([B:2]=[NH:3])CCC[CH2:1]1
broken C1-B2, N3-H4; formed C1-H4
Ea = 59.1 ± 0.6 kcal/mol


C[CH2:1][C@@:2]1(N)N=C[CH2:3][C@@H]1N>>C[CH3:1].NC1[C:2](N)=NC=[CH:3]1
broken C1-C2, C3-H4; formed C1-H4
Ea = 72.9 ± 0.6 kcal/mol


C=C1C([OH:1])=C([CH2:2][F:3])C1C>>C=C1C(=[O:1])C(=[CH2:2])C1C.[FH:3]
broken O1-H4, C2-F3; formed F3-H4
Ea = 34.1 ± 0.6 kcal/mol

C=[C:1]1C(O)=C(CF)[CH:2]1C>>C=[C:1]=C(O)/C(CF)=[CH:2]/C
broken C1-C2
Ea = 41.3 ± 0.6 kcal/mol

CC1[C:2](=[CH2:1])C([OH:3])=[C:4]1CF>>C[C@H]1[C@:2]2([CH3:1])C(=[O:3])[C@:4]12CF
broken O3-H5; formed C1-H5, C2-C4
Ea = 65.3 ± 0.7 kcal/mol

C=[C:1]1C(C)C(CF)=[C:2]1[OH:3]>>C=[CH:1]C(C)C(CF)=[C:2]=[O:3]
broken C1-C2, O3-H4; formed C1-H4
Ea = 79.5 ± 0.6 kcal/mol

OC1=[C:2](CF)C([CH3:3])C1=[CH2:1]>>OC1=C([CH3:1])[C@H]2[C@:2]1(CF)[CH2:3]2
broken C3-H4; formed C1-H4, C2-C3
Ea = 80.6 ± 2.1 kcal/mol

C[CH:2]1C(CF)=C(O)C1=[CH2:1]>>C[C:2]1=C(CF)C(O)=C1[CH3:1]
broken C2-H3; formed C1-H3
Ea = 85.9 ± 0.6 kcal/mol


N#CC[C@:1]12[NH:2][C@H:3]1[O:4]2>>N#CC[C:1]([CH:3]=[NH:2])=[O:4]
broken C1-N2, C3-O4
Ea = 4.7 ± 0.5 kcal/mol

N#CC[C@:1]12[NH:2][C@H:3]1[O:4]2>>N#CC[C:1](=[NH:2])[CH:3]=[O:4]
broken C1-O4, N2-C3
Ea = 5.1 ± 0.5 kcal/mol


C[O:1][C:2](CF)(CF)[CH:3](C)[PH2:4]>>C[CH:3]=[C:2](CF)CF.C[O:1][PH2:4]
broken O1-C2, C3-P4; formed O1-P4
Ea = 58.9 ± 0.7 kcal/mol

CC(P)[C:2](CF)([O:1]C)[CH2:3]F>>CC(P)/[C:2](CF)=[CH:3]\F.C[OH:1]
broken O1-C2, C3-H4; formed O1-H4
Ea = 73.9 ± 0.7 kcal/mol

CC(P)[C:2](CF)([O:1]C)[CH2:3]F>>CC(P)/[C:2](CF)=[CH:3]/F.C[OH:1]
broken O1-C2, C3-H4; formed O1-H4
Ea = 74.1 ± 0.7 kcal/mol

COC(CF)(C(C)[PH2:3])[CH2:1][F:2]>>CO[C@@]1(CF)[C@@H](C)[PH:3][CH2:1]1.[FH:2]
broken C1-F2, P3-H4; formed C1-P3, F2-H4
Ea = 84.5 ± 2.1 kcal/mol

COC(CF)(C(C)[PH2:3])[CH2:1][F:2]>>CO[C@](CF)([C@@H](C)[PH:3][F:2])[CH3:1]
broken C1-F2, P3-H4; formed C1-H4, F2-P3
Ea = 84.9 ± 0.7 kcal/mol

COC(CF)(CF)[CH:1]([CH3:2])[PH2:3]>>COC(CF)(CF)[CH:1]=[PH:3].[CH4:2]
broken C1-C2, P3-H4; formed C2-H4
Ea = 86.7 ± 2.2 kcal/mol